Lowest calculated barriers found (gas phase, electronic energies; machine-learned potential, ±2 kJ/mol)

C=C(CF)/C(C)=C/P

| product | barrier (kJ/mol) | reaction energy (kJ/mol) | kind |
|---|---|---|---|
| CC1=C(CF)CC1P | 174 | 24 | ring closure (ring of 4) |
| C=C(CF)C1(C)CP1 | 185 | -5 |  |